Isomers by computed energy, kcal/mol (electronic energies, gas phase; best shapes found; from a machine-learned potential, ±0.6 kcal/mol)

CCC(=N)[C@H](N)[C@@H](C)O < C[C@@H](O)[C@@H](N)C1(N)CC1 < C[C@@H](O)[C@@H](N)[C@]1([NH3+])[CH-]C1
0.0, 14.9, 83.8